Computed reactions, easiest found (electronic energies, gas phase; reactants and products apart; from a machine-learned potential)

**CN(C)/C=C/S.COO**

| product | barrier (kcal/mol) | reaction energy (kcal/mol) | kind |
|---|---|---|---|
| CO.C[N+](C)([O-])/C=C/S | 37 ± 1 | -7 ± 1 |  |

* * *

**C=P.NC(=O)C=C=O**

| product | barrier (kcal/mol) | reaction energy (kcal/mol) | kind |
|---|---|---|---|
| NC1=CC(=O)CPO1 | 11 ± 1 | -42 ± 1 | [4+2] cycloaddition |
| O=C1C=C([O-])[NH2+]PC1 | 20 ± 1 | -17 ± 1 | [4+2] cycloaddition |
| CPOC(N)=C=C=O | 21 ± 1 | -13 ± 1 | addition |
| CPOC(=N)C=C=O | 29 ± 1 | -22 ± 1 | addition |
| C=PC(C=O)C(N)=O | 32 ± 1 | -24 ± 1 | addition |
| CPNC(=O)C=C=O | 39 ± 1 | -34 ± 1 | addition |

* * *

**N=C[C@@H]1[C@@H]2C(=O)[C@H]12**

| product | barrier (kcal/mol) | reaction energy (kcal/mol) | kind |
|---|---|---|---|
| N=C/C=C/C=C=O | 40 ± 1 | -28 ± 1 |  |
| O=c1cccc[nH]1 | 48 ± 1 | -74 ± 1 |  |
| N[C@H]1[C@@H]2[C@H]3C(=O)[C@@]213 | 55 ± 1 | +41 ± 1 |  |
| N=CC1=CC(=O)C1 | 72 ± 2 | -25 ± 1 |  |
| N=C[C@H]1C2=C(O)[C@H]21 | 88 ± 1 | +37 ± 1 | [1,3] hydrogen shift |
| C#N.O=C1[C@@H]2C[C@H]12 | 106 ± 1 | +10 ± 1 | loss of hydrogen cyanide |

* * *

**CN(C)/C=C/OC(F)(F)F.O=[N+]([O-])O**

| product | barrier (kcal/mol) | reaction energy (kcal/mol) | kind |
|---|---|---|---|
| CN(C)[C@H]1ON(O)O[C@@H]1OC(F)(F)F | 27 ± 1 | -12 ± 1 | [3+2] cycloaddition |

* * *

**CO.N#CCC=C=O**

| product | barrier (kcal/mol) | reaction energy (kcal/mol) | kind |
|---|---|---|---|
| CO/C(O)=C/CC#N | 26 ± 1 | -20 ± 1 | addition |
| CO/C(O)=C\CC#N | 27 ± 1 | -17 ± 1 | addition |
| COC(=N)CC=C=O | 52 ± 1 | -14 ± 1 | addition |
| CC(CC#N)C(=O)O | 59 ± 2 | -55 ± 1 |  |

* * *

**C#N.O=C=C[N+](=O)[O-]**

| product | barrier (kcal/mol) | reaction energy (kcal/mol) | kind |
|---|---|---|---|
| N#CC(=O)/C=[N+](/[O-])O | 30 ± 1 | -20 ± 1 | addition |
| N=CO[N+]([O-])=C=C=O | 40 ± 1 | +22 ± 1 | addition |
| C#[N+]/C=C(\[O-])[N+](=O)[O-] | 60 ± 1 | +12 ± 1 |  |
| O=C1C=[N+]=CON1[O-] | 77 ± 2 | -4 ± 1 |  |

* * *

**CC([OH2+])Cc1ccccc1**

| product | barrier (kcal/mol) | reaction energy (kcal/mol) | kind |
|---|---|---|---|
| CC(O)CC1=C[CH+]C=CC1 | 15 ± 1 | +10 ± 1 | [1,5] hydrogen shift |

* * *

**CO.O=C=CCc1ccccc1**

| product | barrier (kcal/mol) | reaction energy (kcal/mol) | kind |
|---|---|---|---|
| COC(=O)CCc1ccccc1 | 35 ± 1 | -43 ± 1 | addition |